Easiest reactions found, calculated (gas phase, electronic energies; products apart; closed-shell steps only; ±3 kJ/mol)

reactant: CSCCCNC(C)=O
product: CSCCC/N=C(\C)O
barrier: 195 kJ/mol
reaction energy: 57 kJ/mol

reactant: CSCCCNC(C)=O
product: CSCCCOC(C)=N
barrier: 306 kJ/mol
reaction energy: 70 kJ/mol

reactant: CSCCCNC(C)=O
product: C=C=O.CSCCCN
barrier: 325 kJ/mol
reaction energy: 185 kJ/mol

reactant: CSCCCNC(C)=O
product: C.CSCCCN=C=O
barrier: 364 kJ/mol
reaction energy: 73 kJ/mol

reactant: CSCCCNC(C)=O
product: C=CCSC.CC(N)=O
barrier: 376 kJ/mol
reaction energy: 85 kJ/mol

reactant: CSCCCNC(C)=O
product: C=NC(C)=O.CCSC
barrier: 431 kJ/mol
reaction energy: 141 kJ/mol

---

reactant: N#CCCCC=O
product: C=CC#N.C=CO
barrier: 248 kJ/mol
reaction energy: 145 kJ/mol

reactant: N#CCCCC=O
product: OC1CCC=C=N1
barrier: 262 kJ/mol
reaction energy: 202 kJ/mol

reactant: N#CCCCC=O
product: C=C=N.C=CC=O
barrier: 281 kJ/mol
reaction energy: 209 kJ/mol

reactant: N#CCCCC=O
product: N#CCC/C=C\O
barrier: 312 kJ/mol
reaction energy: 38 kJ/mol

reactant: N#CCCCC=O
product: N=C1CCC=CO1
barrier: 324 kJ/mol
reaction energy: 24 kJ/mol

reactant: N#CCCCC=O
product: O=C1CCCC=N1
barrier: 372 kJ/mol
reaction energy: -12 kJ/mol

reactant: N#CCCCC=O
product: N=C=CCCC=O
barrier: 393 kJ/mol
reaction energy: 117 kJ/mol

---

reactant: COC(=O)CCCOS(=O)(=O)O
product: COC(=O)CCC[OH+]S(=O)(=O)[O-]
barrier: 159 kJ/mol
reaction energy: 41 kJ/mol

reactant: COC(=O)CCCOS(=O)(=O)O
product: C=C(O)OC.C=COS(=O)(=O)O
barrier: 327 kJ/mol
reaction energy: 217 kJ/mol

reactant: COC(=O)CCCOS(=O)(=O)O
product: COC(=O)OS1(=O)(O)CCCO1
barrier: 492 kJ/mol
reaction energy: 229 kJ/mol